Easiest reactions found, calculated (gas phase, no zero-point energy; reactants and products apart; closed-shell steps only; from a machine-learned potential)

reaction, barrier, reaction energy (eV)
C[Si@H]1CSO[C@@H](F)O1>>C[SiH](F)CSOC=O,1.12 ± 0.02,-0.57 ± 0.02
C[Si@H]1CSO[C@@H](F)O1>>C[Si@@H](C=S)O[C@@H](O)F,2.72 ± 0.02,0.15 ± 0.02
C[Si@H]1CSO[C@@H](F)O1>>C[SiH](CS)OC(=O)F,2.92 ± 0.09,-0.99 ± 0.02
C[Si@H]1CSO[C@@H](F)O1>>C[Si]1(C)OC(F)OS1,3.15 ± 0.03,-0.93 ± 0.02
C[Si@H]1CSO[C@@H](F)O1>>C[SiH2]CSOC(=O)F,3.22 ± 0.02,1.29 ± 0.02
C[C@H]1[C@H]2ON(P)[C@@H]1C2=N>>C[C@@H]1[CH-][N+](=P)O[C@H]1C=N,1.99 ± 0.09,-0.26 ± 0.03
C[C@H]1[C@H]2ON(P)[C@@H]1C2=N>>C[C@H]1CON(P)[C@@H]1C#N,3.40 ± 0.03,-1.45 ± 0.03
S=NC(=S)C1=CC1>>[S-]C1=C2CC2[S+]=N1,0.77 ± 0.09,-0.54 ± 0.09
S=NC(=S)C1=CC1>>C1=C2CSN=C2S1,1.73 ± 0.09,-2.30 ± 0.09
S=NC(=S)C1=CC1>>S=NC(S)=C1C=C1,1.87 ± 0.09,0.07 ± 0.09
C/C=C(/Cl)SC(N)CO>>C[C@H](C(=S)Cl)[C@@H](N)CO,1.41 ± 0.03,-0.14 ± 0.03
C/C=C(/Cl)SC(N)CO>>CCC(=S)Cl.N=CCO,1.44 ± 0.03,0.64 ± 0.03
C/C=C(/Cl)SC(N)CO>>C/C=C(\S)Cl.N=CCO,1.83 ± 0.03,0.94 ± 0.03
C/C=C(/Cl)SC(N)CO>>CCC(=S)Cl.N/C=C\O,1.87 ± 0.03,0.66 ± 0.03
C/C=C(/Cl)SC(N)CO>>CC[C@]1(Cl)OC[C@@H](N)S1,2.65 ± 0.03,-0.65 ± 0.03
C/C=C(/Cl)SC(N)CO>>C/C=C(/Cl)SCN.C=O,4.15 ± 0.03,0.98 ± 0.03
C1=C2CCNN2N1>>N=CC1=NNCC1,0.28 ± 0.02,-2.58 ± 0.02
CC(=C=N)C#COC[SiH3]>>CC(=C=N)C1[C]OC[SiH2]1,1.81 ± 0.03,-0.07 ± 0.03
CC(=C=N)C#COC[SiH3]>>CC(=C=COC[SiH3])C#N,1.99 ± 0.03,-1.46 ± 0.03
CC(=C=N)C#COC[SiH3]>>C[SiH2]OC#CC(C)=C=N,2.40 ± 0.03,-2.12 ± 0.03
CC(=C=N)C#COC[SiH3]>>CC1(C#COC[SiH3])C=N1,2.72 ± 0.03,0.76 ± 0.03
C/N=C(/Cl)C#N.C=C=C=CSS>>CN1[C@H](SS)C#CC[C@]1(Cl)C#N,1.07 ± 0.04,0.02 ± 0.04
C/N=C(/Cl)C#N.C=C=C=CSS>>C/N=C(/Cl)C1=NCC#CC1SS,1.33 ± 0.04,0.13 ± 0.04
C/N=C(/Cl)C#N.C=C=C=CSS>>C/N=C(/Cl)C1=NC(SS)C#CC1,1.39 ± 0.04,0.12 ± 0.04
C/N=C(/Cl)C#N.C=C=C=CSS>>C=C=C[C@H](SS)[C@@](Cl)(C#N)N=C,1.51 ± 0.04,-1.11 ± 0.04
NC[C@H]1OC[C@H]1N>>C=O.N/C=C\CN,2.78 ± 0.02,0.29 ± 0.02
NC[C@H]1OC[C@H]1N>>C=CN.NCC=O,2.80 ± 0.02,0.06 ± 0.02
NC[C@H]1OC[C@H]1N>>N/C=C\C(N)CO,2.92 ± 0.02,-0.65 ± 0.02
NC[C@H]1OC[C@H]1N>>N/C=C/OC[CH-][NH3+],3.16 ± 0.03,2.57 ± 0.02
NC[C@H]1OC[C@H]1N>>N=CCOCCN,3.95 ± 0.02,-0.12 ± 0.02
NC[C@H]1OC[C@H]1N>>NCC1[OH+]C[C-]1N,4.04 ± 0.02,3.92 ± 0.02
NC[C@H]1OC[C@H]1N>>COC(C=N)CN,4.05 ± 0.02,-0.19 ± 0.02
NC[C@H]1OC[C@H]1N>>NC/C=C(\N)CO,4.10 ± 0.02,-0.70 ± 0.02